Loss of propene: 12 computed examples (gas phase, electronic energies; products apart; closed-shell steps only; machine-learned potential)

barrier, reaction energy in kcal/mol
CCCC(C)(C=O)N=S → C/C(C=O)=N\S.C=CC: 33 ± 2, 1 ± 2
CC(=O)CC(C)Br → C=CC.CC(=O)Br: 53 ± 1, 22 ± 1
C=CCN(C)C(C)O → C/N=C(\C)O.C=CC: 53 ± 1, 1 ± 1
C=CCN(C)C(C)Br → C/N=C(/C)Br.C=CC: 58 ± 1, 12 ± 1
C=CCN(C)C(C)O → C=CC.C=NC(C)O: 59 ± 1, 14 ± 1
C=CCCC(Br)CC → C=C(Br)CC.C=CC: 60 ± 1, 25 ± 1
C=CCN(C)C(C)Br → C=CC.C=NC(C)Br: 61 ± 1, 18 ± 1
C=CCC(Br)CSC → C=CC.CS/C=C\Br: 62 ± 1, 24 ± 1
C=CC[C@@]1(N)N(C)[C@@]1(C)NN → C=CC.CN1C(=N)C1(C)NN: 63 ± 1, 26 ± 1
CC(C)SC(C)(C)C=O → C=CC.CC(C)(S)C=O: 69 ± 1, 24 ± 1
C#CO/C=C\CSC(C)C → C#CO/C=C\CS.C=CC: 75 ± 1, 26 ± 1
CC(C)C(Br)CCl → C=CC.ClCCBr: 109 ± 1, 27 ± 1